Easiest reactions found, calculated (electronic energies, gas phase; reactants and products apart; from a machine-learned potential)

product, barrier, reaction energy (kcal/mol)

C=CC(C)(N=C)OC
C=C/C(C)=N\C.C=O	45.9 ± 0.6	+8.9 ± 0.6
C=N/C(C)=C\C.C=O	46.1 ± 0.6	+8.3 ± 0.6
C#N.C/C=C(\C)OC	48.0 ± 0.6	+0.1 ± 0.6
C=N/C(C)=C/C.C=O	50.2 ± 0.6	+9.8 ± 0.6
C=CC(=C)N=C.CO	60.9 ± 0.6	+15.9 ± 0.6
C#C.C/N=C(/C)OC	69.0 ± 0.6	+30.4 ± 0.6
C=NC(=O)C(C)CC	82.8 ± 0.6	-29.3 ± 0.6
CC1=CC1=S.NC=C=CN
CC1=C([S-])C1/C(C=[NH2+])=C/N	7.2 ± 0.7	-27.9 ± 0.7
CC1=C2S/C(=C\N)[C@@H](N)[C@@H]12	19.8 ± 0.7	-28.9 ± 0.7
CC1=C(S)C1.N=CC#CN	38.0 ± 0.8	+12.2 ± 0.7
CC1(C(N)=C=CN)C=C1S	43.3 ± 0.7	-14.7 ± 0.7
C=CC(=N)/C=C\O
C=C/C(N)=C/C=O	3.7 ± 0.5	-5.9 ± 0.5
C[C@@H]1C(=N)[C@@H]1C=O	54.2 ± 0.5	+25.0 ± 0.5
CC1OC=CC1=N	63.4 ± 0.5	-4.8 ± 0.5
C=CC(=N)CC=O	74.4 ± 0.5	+5.2 ± 0.5
CC1=CC2C=C1ON2
CC1=C[C@@H]2N[C@@H]2C1=O	2.1 ± 2.1	-125.3 ± 2.1